Calculated barriers for different R in [R]C1CS1 with nitrite (gas phase, electronic energies; relative to the pair in contact; lowest routes found; ±0.03 eV)

R = aminomethyl: NCC1CS1.O=N[O-] → NCC(C[S-])ON=O

| R | barrier (eV) | reaction energy (eV) |
|---|---|---|
| H | 0.52 | -0.05 |
| 2-furyl | 0.69 | +0.12 |
| cyclobutyl | 0.72 | +0.11 |
| aminomethyl | 0.78 | +0.09 |
| acetamido | 1.05 | +0.21 |